Calculated reactions (gas phase, no zero-point energy)

Reactions of CS/C(O)=C(/C)Cl

| product | barrier (kcal/mol) | kind |
|---|---|---|
| CC(Cl)=C=O.CS | 45 ± 1 | loss of methanethiol |
| CSC(=O)C(C)Cl | 51 ± 1 | [1,3] hydrogen shift |
| C/C(Cl)=C\O.C=S | 81 ± 2 |  |